Isomers by computed energy, kJ/mol (gas phase, electronic energies; best shapes found; machine-learned potential)

isomer,energy
CC(=O)N(C)CC(C)N,0
C[C@H]1OC[C@@H](N)CN1C,73 ± 3
C[C@H]1O[C@@H](CN)CN1C,85 ± 3
C=C(N)CN(C)C(C)O,95 ± 3
C=CN(C)CC(N)CO,131 ± 3

isomer,energy
Cn1cnc(Cl)c1,0
Cn1c[c-][nH+]c1Cl,198 ± 9
C/N=C/[C]/N=C\Cl,291 ± 9
CN1C=C=NC1Cl,333 ± 9

isomer,energy
C=C1SCOC1(C)CC,0
CCC(C)OCC=C=S,94 ± 3
C#CSCOC(C)CC,159 ± 3
C[C@H]1C[C]SCO[C@@H]1C,216 ± 3

isomer,energy
C=NC(=O)C1(C)N=CSN1O,0
C=NC(=O)C(C)(N=O)NC=S,12 ± 3
C=NC(=O)C(C)(N=O)/N=C\S,85 ± 3

isomer,energy
C/N=N/C(C)=C/OC=O,0
C/N=N/C(C)=C\OC=O,10 ± 3
CC1=NN(C)C1OC=O,26 ± 3
C=C1NN(C)C1OC=O,70 ± 3
C=C1[C@H]2O[C@@H](O)N1N2C,172 ± 3
CC1=CN(C)N1OC=O,200 ± 3

isomer,energy
CC1=C[C@H]2C[C@H]3[C@@H]1OCN3C2,0
CC1=C2OCN(CC=C1)C2C,181 ± 3
C=[N+]1CC=CC(C)=C([O-])C1C,182 ± 3
CC1=C[C@H]2CN3CO[C@@]12[C@@H]3C,263 ± 3